Easiest reactions found, calculated (gas phase, electronic energies; products apart; ±0.6 kcal/mol)

C=CC(C)(CC=O)NP
* C=COC/C=C(\C)NP, energy change +11.8 kcal/mol, barrier 45.5 kcal/mol
* C=CC(=C)NP.C=CO, energy change +23.4 kcal/mol, barrier 50.3 kcal/mol
* CC1(CC=O)CCPN1, energy change -25.2 kcal/mol, barrier 52.2 kcal/mol
* C=CC1(C)CCOPN1, energy change -27.1 kcal/mol, barrier 52.2 kcal/mol
* C/C=C(\C)NP.C=C=O, energy change +14.4 kcal/mol, barrier 68.3 kcal/mol
* C[C@H]1OC=C[C@]1(C)NP, energy change -5.5 kcal/mol, barrier 70.7 kcal/mol
* C=CC(C)(/C=C/O)NP, energy change +9.8 kcal/mol, barrier 71.1 kcal/mol
* C[C@H]1N(P)[C@]1(C)CC=O, energy change +9.3 kcal/mol, barrier 73.0 kcal/mol
* C.C=C/C(CC=O)=N/P, energy change +15.4 kcal/mol, barrier 102.1 kcal/mol